[1,3] hydrogen shift, calculated barrier (gas phase, electronic energies; closed-shell steps only; ±0.6 kcal/mol)

(barrier; kcal/mol)
CC(=O)CCC(=O)CF | C=C(O)CCC(=O)CF | 70
O=C(CCO)CCC(=O)C(=O)O | O=C(O)C(=O)C/C=C(\O)CCO | 80
C#CCC(=O)CCC(=O)CCO | C#CC/C(O)=C/CC(=O)CCO | 79
CCC(F)/C=C(\C)NC | [CH2-]/C(=C\C(F)CC)[NH2+]C | 73
O=C(F)CCC(=O)S | O=C(F)C/C=C(\O)S | 75
N#CC(=O)CCC(=O)S | N#CC(=O)CCC(O)=S | 33
N#CCC(=O)CCC(=O)S | N#CCC(=O)C/C=C(\O)S | 73
O=CCCC(=O)F | O=CC/C=C(/O)F | 79
O=CCCC(=O)C1CC1 | O=C(C/C=C\O)C1CC1 | 74
NC(=O)CCC(=O)CO | N=C(O)CCC(=O)CO | 48
C/C(Br)=C(\Br)CC(=O)/C=C\Br | C/C(Br)=C(Br)/C=C(O)/C=C\Br | 68
O=CCCC(=O)CF | O=CC/C=C(/O)CF | 72
CCC(=S)C/C=C/SN | C/C=C(\S)C/C=C/SN | 63
CC12N=NC(O)=C1S2 | C[C@]12N=NC(=O)[C@H]1S2 | 41
CC#CC(=O)CCC(=O)Br | CC#CC(=O)C/C=C(/O)Br | 77
COC1=C(C(C)=O)CCO1 | C=C(O)C1=C(OC)OCC1 | 66
N#CCC(=O)CCC=O | N#CC/C(O)=C/CC=O | 74
CON1OP1C(=O)CCl | CON1OP1/C(O)=C\Cl | 69
O=C(CCC(=O)C1CO1)Cc1ccccc1 | O=C(C/C=C(\O)C1CO1)Cc1ccccc1 | 79
CC(=O)CC(=O)CCC(=O)[SiH3] | CC(=O)CC(=O)C/C=C(\O)[SiH3] | 71
NC(=O)CCC(=O)C(F)F | N/C(O)=C/CC(=O)C(F)F | 69
COC1O[SiH2]PC1=O | COC1O[SiH2]P=C1O | 49
O=C(CCC(=O)C1CO1)B(O)O | O=C(CC/C(O)=C1/CO1)B(O)O | 72
CN/C=C/CCOC | C/N=C/CCCOC | 63
CC(C)C(C)C(=S)Br | C/C(=C(/S)Br)C(C)C | 62